Loss of carbon monoxide: 10 computed examples (gas phase, no zero-point energy; products apart; closed-shell steps only; from a machine-learned potential)

reaction energy in kcal/mol
- CS(=O)(=O)C[C]O → C=S(C)(=O)O.[C-]#[O+]: -6.4 ± 0.5
- CC#CC[C]O → C=C=CC.[C-]#[O+]: -46.9 ± 0.3
- COc1ccc(C[C]O)cc1 → C=C1C=CC(OC)=CC1.[C-]#[O+]: -21.8 ± 0.4
- O=[N+]([O-])C[C]O → C=[N+]([O-])O.[C-]#[O+]: -37.5 ± 0.4
- CC(C)C[C]O → CC(C)C.[C-]#[O+]: -52.3 ± 0.3
- N#CC[C]O → C=C=N.[C-]#[O+]: -26.8 ± 0.3
- Cc1ccc(C[C]O)cc1 → C=C1C=CC(C)=CC1.[C-]#[O+]: -21.2 ± 0.4
- O=C(O)CC[C]O → CCC(=O)O.[C-]#[O+]: -53.5 ± 0.3
- NC(=O)C[C]O → C=C(N)O.[C-]#[O+]: -25.7 ± 0.4
- O[C]Cc1ccc(Cl)cc1 → Cc1ccc(Cl)cc1.[C-]#[O+]: -52.4 ± 0.7